Computed reactant, transition state and product (gas phase, electronic energies; ±3 kJ/mol)

C=C(N)/C(NC)=C(\Cl)C(C)C → CN/C(C(Cl)=C(C)C)=C(/C)N ([1,5] hydrogen shift)

Reactant (Å):
C -1.384 1.620 2.477
C -1.568 1.028 1.292
N -2.810 0.890 0.654
C -0.467 0.282 0.621
N -0.432 -1.109 0.899
C -0.936 -1.975 -0.167
C 0.409 0.880 -0.204
Cl 0.097 2.552 -0.621
C 1.656 0.360 -0.875
C 2.315 -0.831 -0.185
C 1.427 0.095 -2.365
H -2.195 2.115 2.994
H -0.409 1.617 2.937
H -2.744 1.023 -0.344
H -3.520 1.491 1.044
H -0.964 -1.274 1.741
H -1.945 -1.703 -0.490
H -0.272 -1.927 -1.026
H -0.945 -3.001 0.193
H 2.360 1.193 -0.807
H 3.311 -0.964 -0.605
H 2.408 -0.666 0.886
H 1.762 -1.755 -0.331
H 0.739 -0.737 -2.511
H 1.012 0.972 -2.859
H 2.370 -0.158 -2.848

Transition state (Å), 246 kJ/mol above it:
C -0.101 1.747 1.402
C -1.052 0.714 1.173
N -1.650 0.086 2.298
C -1.036 0.008 -0.028
N -1.407 -1.331 -0.088
C -2.094 -1.838 -1.265
C -0.067 0.459 -0.998
Cl -0.481 1.954 -1.826
C 1.296 0.342 -0.567
C 1.695 -0.968 0.091
C 2.398 0.951 -1.405
H 0.073 2.035 2.432
H -0.017 2.552 0.688
H -2.570 -0.269 2.080
H -1.739 0.727 3.070
H -1.754 -1.698 0.784
H -3.134 -1.503 -1.330
H -1.568 -1.504 -2.154
H -2.074 -2.926 -1.247
H 1.094 1.079 0.483
H 2.648 -0.836 0.601
H 0.953 -1.302 0.812
H 1.812 -1.749 -0.662
H 2.539 0.379 -2.323
H 2.176 1.979 -1.677
H 3.334 0.931 -0.849

Product (Å), at -33 kJ/mol:
C -0.293 1.917 1.841
C -1.010 0.681 1.408
N -1.981 0.210 2.320
C -0.710 -0.007 0.292
N -1.273 -1.272 0.001
C -1.997 -1.384 -1.259
C 0.282 0.480 -0.692
Cl -0.265 1.856 -1.642
C 1.481 -0.069 -0.925
C 1.955 -1.233 -0.104
C 2.438 0.392 -1.980
H 0.094 1.793 2.855
H -0.972 2.773 1.848
H -2.796 -0.180 1.868
H -2.274 0.931 2.961
H -1.805 -1.628 0.780
H -2.870 -0.724 -1.322
H -1.327 -1.128 -2.077
H -2.319 -2.414 -1.394
H 0.539 2.147 1.182
H 2.895 -0.975 0.387
H 1.229 -1.534 0.644
H 2.156 -2.088 -0.753
H 2.602 -0.408 -2.705
H 2.088 1.273 -2.506
H 3.407 0.612 -1.528

Bond lengths, start to saddle to product (Å; atoms in order): C9–H20 1.09, 1.30, 3.20; C1–H20 5.00, 1.65, 1.09


COCCC(=O)SN → COC/C=C(/O)SN ([1,3] hydrogen shift)

Reactant (Å):
C 0.104 0.760 2.553
O 0.052 1.010 1.167
C -1.072 0.412 0.570
C -0.976 0.610 -0.925
C 0.137 -0.131 -1.635
O 0.411 0.077 -2.793
S 1.009 -1.376 -0.705
N 2.035 -2.024 -1.876
H 0.998 1.245 2.934
H -0.774 1.168 3.062
H 0.162 -0.314 2.755
H -1.994 0.874 0.942
H -1.117 -0.655 0.824
H -0.845 1.669 -1.151
H -1.905 0.290 -1.401
H 1.495 -2.410 -2.639
H 2.624 -1.295 -2.258

Transition state (Å), 290 kJ/mol above it:
C 0.278 0.959 2.613
O 0.128 1.001 1.214
C -1.062 0.349 0.807
C -1.126 0.353 -0.688
C -0.155 -0.314 -1.494
O 0.010 0.321 -2.601
S 0.734 -1.729 -1.117
N 1.999 -1.778 -2.232
H 1.200 1.480 2.856
H -0.557 1.455 3.117
H 0.342 -0.073 2.975
H -1.935 0.872 1.213
H -1.070 -0.666 1.229
H -0.669 1.128 -1.921
H -2.118 0.276 -1.125
H 1.646 -1.748 -3.178
H 2.634 -1.003 -2.091

Product (Å), at 82 kJ/mol:
C 0.091 1.255 2.855
O 0.034 1.377 1.452
C -0.643 0.276 0.874
C -0.745 0.508 -0.591
C -0.318 -0.337 -1.536
O -0.366 -0.066 -2.876
S 0.260 -1.968 -1.221
N 1.567 -2.155 -2.275
H 0.630 2.119 3.234
H -0.912 1.237 3.292
H 0.618 0.343 3.152
H -1.643 0.194 1.321
H -0.107 -0.655 1.083
H -0.574 0.866 -2.988
H -1.208 1.441 -0.898
H 1.280 -2.039 -3.237
H 2.317 -1.513 -2.062

Bond lengths, start to saddle to product (Å; atoms in order): C4–H14 1.09, 1.53, 2.43; O6–H14 2.61, 1.26, 0.96


C=C(C)C(=O)/N=C(\C)N(C)C → C=C(N=C=O)N(C)C.C=CC (loss of propene)

Reactant (Å):
C 2.784 1.080 -0.267
C 2.457 0.379 0.823
C 3.349 0.250 2.019
C 1.140 -0.318 0.924
O 0.856 -0.939 1.939
N 0.338 -0.264 -0.201
C -0.942 -0.111 -0.106
C -1.673 0.269 1.154
N -1.680 -0.218 -1.242
C -3.120 -0.365 -1.227
C -1.019 -0.661 -2.455
H 2.111 1.134 -1.109
H 3.730 1.601 -0.329
H 4.276 0.799 1.868
H 2.852 0.625 2.912
H 3.579 -0.797 2.211
H -0.964 0.496 1.941
H -2.312 1.133 0.975
H -2.296 -0.554 1.500
H -3.559 0.151 -0.380
H -3.416 -1.418 -1.184
H -3.531 0.066 -2.137
H -0.065 -0.155 -2.552
H -1.657 -0.422 -3.302
H -0.830 -1.738 -2.438

Transition state (Å), 280 kJ/mol above it:
C 2.085 1.216 -0.076
C 1.621 0.604 1.035
C 2.274 0.806 2.373
C 1.271 -1.222 0.665
O 2.118 -1.865 1.198
N 0.262 -1.386 -0.128
C -0.801 -0.557 -0.114
C -1.142 0.094 1.077
N -1.389 -0.294 -1.315
C -2.808 -0.007 -1.394
C -0.833 -0.897 -2.511
H 1.618 1.049 -1.040
H 2.926 1.896 -0.043
H 3.104 1.507 2.304
H 1.554 1.192 3.096
H 2.655 -0.141 2.751
H 0.381 0.526 1.100
H -1.867 0.894 1.084
H -1.009 -0.451 2.001
H -3.178 0.341 -0.438
H -3.365 -0.907 -1.675
H -2.991 0.761 -2.143
H 0.247 -0.801 -2.515
H -1.243 -0.379 -3.375
H -1.083 -1.960 -2.581

Product (Å), at 100 kJ/mol:
C 1.557 1.643 0.369
C 1.245 1.403 1.642
C 2.193 1.532 2.790
C 1.379 -1.739 0.509
O 2.222 -1.983 1.275
N 0.582 -1.546 -0.380
C -0.710 -0.989 -0.374
C -1.476 -0.994 0.730
N -1.043 -0.424 -1.596
C -2.364 0.159 -1.667
C -0.679 -1.175 -2.789
H 0.831 1.516 -0.422
H 2.553 1.962 0.089
H 3.170 1.877 2.456
H 1.814 2.236 3.531
H 2.322 0.573 3.294
H 0.235 1.082 1.876
H -2.481 -0.610 0.725
H -1.080 -1.384 1.654
H -2.479 0.908 -0.886
H -3.160 -0.589 -1.555
H -2.475 0.643 -2.634
H 0.349 -1.513 -2.714
H -0.771 -0.520 -3.651
H -1.330 -2.045 -2.936

Changing bonds at start, saddle and product (Å; atoms numbered as listed): C2–C4 1.49, 1.90, 3.34; C8–H17 1.08, 1.58, 2.92; C2–H17 3.60, 1.24, 1.09